Easiest computed reactions found for C#CCC(C)=O, by partner (gas phase, electronic energies; relative to separate molecules; ±0.5 kcal/mol)

| partner | products | barrier (kcal/mol) | reaction energy (kcal/mol) |
|---|---|---|---|
| borane | BC(=C)CC(C)=O | -7 | -50 |
| dimethylborane | C#CCC(C)OB(C)C | 3 | -53 |
| nitrone | CC(=O)CC1=CCN(C)O1 | 13 | -48 |
| ammonia | C#CCC(C)(N)O | 31 | -10 |
| pyrrole | C#CC[C@]1(C)O[C@@H]2C=C[C@H]1N2 | 32 | 14 |
| hydroxylamine | C#CCC(C)(O)ON | 33 | -14 |
| hydrogen bromide | C=C(Br)CC(C)=O | 36 | -31 |
| methanethiol | C#CCC(C)(O)SC | 36 | -11 |
| acetic acid | C#C/C=C(/C)OC(C)(O)O | 37 | 10 |
| hydrogen sulfide | C#CCC(C)(O)S | 38 | -10 |
| phosphoric acid | C=C(CC(C)=O)OP(=O)(O)O | 44 | -34 |
| phosphine | C=C(P)CC(C)=O | 49 | -38 |